Calculated reactions, lowest barriers found (gas phase, electronic energies; relative to the pair in contact; products in contact; closed-shell steps only)

product, barrier, reaction energy (kcal/mol)

**C=C=CCl.[Br-]**
C#CCBr.[Cl-]	24.3 ± 0.4	5.0 ± 0.4
[CH2-]/C(Br)=C\Cl	26.0 ± 0.4	25.1 ± 0.4
C=C=CBr.[Cl-]	30.4 ± 0.4	6.0 ± 0.4

**C=C=COC(F)(F)F.[Br-]**
[CH2-]/C(Br)=C\OC(F)(F)F	24.1 ± 0.9	22.4 ± 0.8
C#CCBr.[O-]C(F)(F)F	25.2 ± 0.7	0.1 ± 0.7
C=C=CBr.[O-]C(F)(F)F	32.0 ± 0.6	1.7 ± 0.7
C=C=C[O-].FC(F)(F)Br	68.7 ± 0.6	53.4 ± 0.7

**C=C=CCc1ccccc1.[Br-]**
C=C=CBr.[CH2-]c1ccccc1	81.8 ± 0.9	73.6 ± 1.1

**C=C=CC(C)C.[Br-]**
C=[C-]/C=C\C.CBr	92.6 ± 2.1	68.6 ± 0.6

**C=C=CC(N)=O.[Br-]**
C=C(Br)/C=C(\N)[O-]	22.8 ± 0.5	21.6 ± 0.6
C=C(Br)/C=C(/N)[O-]	26.8 ± 0.6	22.2 ± 0.6

**C=C=CC=O.[Br-]**
C=C(Br)/C=C/[O-]	12.0 ± 0.4	10.2 ± 0.5

**C=C=CCC#N.[Br-]**
C=CC(=C)Br.[C-]#N	44.4 ± 0.5	24.8 ± 0.6
C=C=CCBr.[C-]#N	49.8 ± 0.5	41.0 ± 0.6
C=C=CBr.[CH2-]C#N	72.5 ± 0.7	61.7 ± 0.6

**C=C=Cc1ccc(N)cc1.[Br-]**
C#C[CH2-].Nc1ccc(Br)cc1	86.5 ± 0.8	57.0 ± 0.8

**C=C=CSC.[Br-]**
[CH2-]/C(Br)=C\SC	27.0 ± 0.6	25.0 ± 0.6
C=C=C[S-].CBr	32.9 ± 0.4	26.3 ± 0.4
CC#CSC.[Br-]	48.8 ± 0.4	2.0 ± 0.4
C=C=CBr.C[S-]	56.5 ± 0.5	42.3 ± 0.5

**C=C=CC(F)F.[Br-]**
C=C(Br)/C=C/F.[F-]	30.7 ± 0.6	19.4 ± 0.6

**C=C=C.[Cl-]**
C=C([CH2-])Cl	22.1 ± 0.3	21.3 ± 0.3

**C=C=CC#N.[Cl-]**
C=C(Cl)[CH-]C#N	11.6 ± 0.4	3.8 ± 0.4
C#CCC#N.[Cl-]	28.4 ± 0.4	2.0 ± 0.4
C=C=C=C=N.[Cl-]	29.3 ± 0.4	21.3 ± 0.4
C=C=CCl.[C-]#N	66.4 ± 0.5	39.0 ± 0.4